Isomers by computed energy, kcal/mol (electronic energies, gas phase; best shapes found; machine-learned potential)

CCC1(CC)CCNC1=O  0.0
CCC1(CC)CCN=C1O  12.5 ± 0.7
CCC(CC)CCN=C=O  14.5 ± 0.7
C=NC(=O)C(C)(CC)CC  27.6 ± 0.7
CCC(C=O)(CC)CC=N  32.1 ± 0.7
C=CC(CC)(CC)C(=N)O  33.3 ± 0.7

---

CC1=C(S)O[C@H](F)[C@@H]1C  0.0
CC(=C=S)[C@@H](C)[C@H](O)F  11.1 ± 0.6
C/C(=C\[S-])C(C)C(=[OH+])F  56.1 ± 2.1

---

CC(OC=N)C(O)O  0.0
CCC(=O)ONCO  23.2 ± 0.6
C[C@@H]1OCNO[C@@H]1O  37.8 ± 0.6
C=NO[C@H](O)[C@H](C)O  38.6 ± 0.6
CC(C=O)OCNO  48.7 ± 0.6
C=CC(O)ONCO  51.4 ± 0.6

---

CC/N=C/C(C)C(C)=O  0.0
C=CC(C)(O)/C=N/CC  13.0 ± 0.6
CC/N=C/[C@@]1(C)O[C@H]1C  21.9 ± 0.6

---

C=C(F)C(=C)C(C)=O  0.0
CC(=O)C1=C(F)CC1  5.2 ± 0.6
C=C(O)C1=C(F)CC1  16.2 ± 0.6
C/C(O)=C1/CC=C1F  18.5 ± 0.6
CC(=O)C(F)=C1CC1  19.6 ± 0.6

---

CN(C)CS(C)(=O)=O  0.0
C=S(=O)(O)CN(C)C  44.9 ± 0.6
CN(C)C=S(C)(=O)O  48.7 ± 0.6
CN1CS(C)(=O)(O)C1  57.7 ± 0.6

---

C[C@@]12CC[C@@H](NC1)N2  0.0
C=C(C)CCC(=N)N  2.5 ± 0.6
C=C1CCC(N)NC1  5.3 ± 0.6
C=C(CC)CNC=N  13.0 ± 0.6
C[C@@]12CC[C@@H](N)N1C2  13.9 ± 0.6
C=C(CN)CCC=N  19.3 ± 0.6

---

C=C=C(NC(=O)O)C(F)(F)Cl  0.0
O=C(CC#CC(F)(F)Cl)NO  50.9 ± 0.8
NOC(=O)CC#CC(F)(F)Cl  52.6 ± 0.8
OC1(CC#CC(F)(F)Cl)NO1  70.8 ± 0.8

---

O=C(C(F)Cl)N1CSC1  0.0
C=NCSC(=O)C(F)Cl  5.2 ± 0.6
O/C(=C(/F)Cl)N1CSC1  27.4 ± 0.6
C=[N+]1CS[C@@]1([O-])[C@H](F)Cl  31.7 ± 0.6
C=[N+](C[S-])C(=O)C(F)Cl  39.1 ± 0.6

---

C/C(CF)=C(\Cl)C#N  0.0
C/C(=C\Cl)C(F)C#N  2.2 ± 0.6
CC1=C(Cl)C(=N)C1F  15.4 ± 0.6
C=C1C(Cl)=C(N)C1F  17.4 ± 0.6
C/C(=C\F)C(Cl)=C=N  26.1 ± 0.6
C[C@@H]1[C@]2(F)C(=N)[C@@]12Cl  52.2 ± 0.6
CC1=C(Cl)C(N)=C1F  55.5 ± 0.6